Reactions found by calculation (gas phase, no zero-point energy; relative to separate molecules; closed-shell steps only)

C=C[CH:3]=[CH2:4].COS(=O)([CH3:1])=[O:2] → C=C[CH:3]([O:2]S(=O)(OC)=[CH2:1])[CH3:4] (addition): broken C1–H5; formed O2–C3, H5–C4; barrier 61.4 ± 0.8 kcal/mol; energy change 33.7 ± 0.7 kcal/mol

C=C[CH:4]=[CH2:3].CO[S:1](C)(=O)=[O:2] → C=C[CH:4]1[S:1](C)(=O)(OC)[O:2][CH2:3]1 ([2+2] cycloaddition): formed S1–C4, O2–C3; barrier 65.3 ± 0.7 kcal/mol; energy change 38.7 ± 0.7 kcal/mol

C=C[CH:3]=[CH2:4].COS(=O)([CH3:1])=[O:2] → C=C[CH2:3][CH2:4][O:2]S(=O)(OC)=[CH2:1] (addition): broken C1–H5; formed O2–C4, H5–C3; barrier 66.9 ± 0.8 kcal/mol; energy change 36.0 ± 0.7 kcal/mol

C=C[CH:3]=C.CO[S:1](C)(=O)=[O:2] → C=C[C:3](=C)[S:1](C)(=O)(OC)[OH:2] (addition): broken C3–H4; formed S1–C3, O2–H4; barrier 79.7 ± 0.8 kcal/mol; energy change 55.7 ± 0.8 kcal/mol

C=C[CH:3]=[CH2:2].COS(=O)(=O)[CH3:1] → C=C[CH2:3][CH2:2][CH2:1]S(=O)(=O)OC (addition): broken C1–H4; formed C1–C2, H4–C3; barrier 81.8 ± 0.7 kcal/mol; energy change -20.0 ± 0.7 kcal/mol

C=[CH:4]C=[CH2:3].CO[S:1](C)(=O)=[O:2] → C=[C:4]=C[CH2:3][O:2][SH:1](C)(=O)OC (addition): broken C4–H5; formed S1–H5, O2–C3; barrier 104.2 ± 0.8 kcal/mol; energy change 68.8 ± 0.7 kcal/mol

* * *

C=C[CH:3]=[CH2:2].CS(=O)(=O)OC[OH:1] → C=C[CH2:3][CH2:2][O:1]COS(C)(=O)=O (addition): broken O1–H4; formed O1–C2, H4–C3; barrier 53.9 ± 0.8 kcal/mol; energy change -9.4 ± 0.8 kcal/mol

C=C[CH:2]=[CH2:3].O=S(=O)(OCO)[CH3:1] → C=C[CH:2]([CH2:1]S(=O)(=O)OCO)[CH3:3] (addition): broken C1–H4; formed C1–C2, H4–C3; barrier 60.8 ± 2.1 kcal/mol; energy change -20.3 ± 0.8 kcal/mol

C=C[CH:4]=[CH2:3].O=S(OCO)([CH3:1])=[O:2] → C=C[CH:4]([O:2]S(=O)(OCO)=[CH2:1])[CH3:3] (addition): broken C1–H5; formed O2–C4, H5–C3; barrier 66.4 ± 0.8 kcal/mol; energy change 36.3 ± 0.8 kcal/mol

C=C[CH:3]=C.C[S:1](=O)(OCO)=[O:2] → C=C[C:3](=C)[S:1](C)(=O)(OCO)[OH:2] (addition): broken C3–H4; formed S1–C3, O2–H4; barrier 80.8 ± 0.8 kcal/mol; energy change 57.5 ± 0.8 kcal/mol

* * *

C(C=[CH2:3])=[CH2:2].O=S(=O)(OCC(F)F)[CH3:1] → O=S(=O)(OCC(F)F)[CH2:1][CH2:3]/C=C\[CH3:2] (addition): broken C1–H4; formed C1–C3, H4–C2; barrier 54.5 ± 0.9 kcal/mol; energy change -21.7 ± 0.9 kcal/mol

C(C=[CH2:3])=[CH2:2].CS(=O)(=O)OC[CH:1](F)F → CS(=O)(=O)OC[C:1](F)(F)[CH2:2]/C=C\[CH3:3] (addition): broken C1–H4; formed C1–C2, H4–C3; barrier 56.3 ± 2.2 kcal/mol; energy change -26.6 ± 0.9 kcal/mol

C=C[CH:3]=[CH2:4].O=S(OCC(F)F)([CH3:1])=[O:2] → C=C[CH:3]([O:2]S(=O)(OCC(F)F)=[CH2:1])[CH3:4] (addition): broken C1–H5; formed O2–C3, H5–C4; barrier 59.4 ± 0.9 kcal/mol; energy change 32.9 ± 0.9 kcal/mol

C=C[CH:3]=[CH2:4].O=S(OCC(F)F)([CH3:1])=[O:2] → C=C[CH2:3][CH2:4][O:2]S(=O)(OCC(F)F)=[CH2:1] (addition): broken C1–H5; formed O2–C4, H5–C3; barrier 66.0 ± 1.0 kcal/mol; energy change 35.9 ± 0.9 kcal/mol

C=C[CH:3]=[CH2:2].O=S(=O)(OCC(F)F)[CH3:1] → C=C[CH2:3][CH2:2][CH2:1]S(=O)(=O)OCC(F)F (addition): broken C1–H4; formed C1–C2, H4–C3; barrier 80.2 ± 0.9 kcal/mol; energy change -20.8 ± 0.9 kcal/mol